Computed barriers and reaction energies (gas phase, no zero-point energy; reactants and products apart)

reactant: N#C[C@@H:1]1[C@@H:2](Cl)[C@H:3]2S[C@@H:4]12
product: N#C/[CH:1]=[CH:4]/S/[CH:3]=[CH:2]/Cl
bonds: broken C1–C2, C3–C4
barrier: 227 ± 2 kJ/mol
reaction energy: -10 ± 2 kJ/mol

reactant: N#C[C@@H]1[C@@H](Cl)[C@H:1]2[S:2][C@@H:3]12
product: N#C[C@@H]1[C@@H](Cl)[CH:1]=[C:3]1[SH:2]
bonds: broken C1–S2, C3–H4; formed S2–H4
barrier: 232 ± 9 kJ/mol
reaction energy: 0 ± 2 kJ/mol

reactant: N#C[C@@H]1[C@@H](Cl)[C@H:1]2[S:2][C@@H:3]12
product: N#C[C@@H]1[C@@H](Cl)[C:1]([SH:2])=[CH:3]1
bonds: broken C1–H4, S2–C3; formed S2–H4
barrier: 242 ± 9 kJ/mol
reaction energy: -1 ± 2 kJ/mol

reactant: N#C[C@@H:1]1[C@@H](Cl)[C@H]2[S:2][C@H:3]21
product: N#C[C:1]1=[CH:3][C@H]([SH:2])[C@@H]1Cl
bonds: broken C1–H4, S2–C3; formed S2–H4
barrier: 257 ± 2 kJ/mol
reaction energy: 10 ± 2 kJ/mol

reactant: CP(C[OH:1])C/[N:2]=[CH:3]/C#CF
product: CP1C[O:1][CH:3](C#CF)[NH:2]C1
bonds: broken O1–H4; formed O1–C3, N2–H4
barrier: 214 ± 3 kJ/mol
reaction energy: -19 ± 3 kJ/mol

reactant: OCP(C/[N:2]=C/C#[C:3]F)[CH3:1]
product: OCP1C[NH:2]C=C=[C:3](F)[CH2:1]1
bonds: broken C1–H4; formed C1–C3, N2–H4
barrier: 273 ± 3 kJ/mol
reaction energy: -68 ± 3 kJ/mol

reactant: C[C@H](N)[C@H]([NH2:1])[CH:2]=C=O
product: C[C@H](N)[C@H]([NH3+:1])[C:2]#C[O-]
bonds: broken C2–H3; formed N1–H3
barrier: 207 ± 2 kJ/mol
reaction energy: 150 ± 2 kJ/mol

reactant: N[C@@H:2]([CH3:1])[C@H:3](N)C=[C:4]=O
product: N/[CH:3]=C/[CH:4]=O.N[CH:2]=[CH2:1]
bonds: broken C1–H5, C2–C3; formed C4–H5
barrier: 275 ± 2 kJ/mol
reaction energy: 55 ± 2 kJ/mol

reactant: C[C@H](N)[C@H]([NH2:1])[CH:2]=[C:3]=O
product: C[C@H](N)[C@@H]1[NH:1][C:3](=O)[CH2:2]1
bonds: broken N1–H4; formed N1–C3, C2–H4
barrier: 282 ± 2 kJ/mol
reaction energy: -67 ± 2 kJ/mol

reactant: N[C@H]([C@H](N)[CH:2]=[C:3]=O)[CH3:1]
product: N[C@@H]1[C@H](N)[CH2:2][C:3](=O)[CH2:1]1
bonds: broken C1–H4; formed C1–C3, C2–H4
barrier: 290 ± 2 kJ/mol
reaction energy: -87 ± 2 kJ/mol

reactant: C[C@@H:1](N)[C@H:2](C=C=O)[NH2:3]
product: C[CH2:1]N.O=C=C[CH:2]=[NH:3]
bonds: broken C1–C2, N3–H4; formed C1–H4
barrier: 432 ± 2 kJ/mol
reaction energy: 77 ± 2 kJ/mol

reactant: C1CC([NH2:3])S1.CS/C([NH2:1])=[N:2]\N
product: C1CC([NH2:3])S1.CSC(=[NH:1])[NH:2]N
bonds: broken N1–H4, N3–H5; formed N2–H5, H4–N3
barrier: 86 ± 3 kJ/mol
reaction energy: 7 ± 3 kJ/mol

reactant: Clc1c[cH:3][nH][cH:4]1.O=C1NB[C:2]1=[O:1]
product: O=C1NB[C@@:2]12[O:1][C@@H:3]1C=C(Cl)[C@H:4]2N1
bonds: formed O1–C3, C2–C4
barrier: 69 ± 4 kJ/mol
reaction energy: 16 ± 4 kJ/mol

reactant: Clc1c[cH:2][nH][cH:3]1.O=C1N[BH:1]C1=O
product: O=C1N[B:1]([CH:3]2N[CH2:2]C=C2Cl)C1=O
bonds: broken B1–H4; formed B1–C3, H4–C2
barrier: 120 ± 4 kJ/mol
reaction energy: -19 ± 4 kJ/mol

reactant: Clc1c[cH:3][nH][cH:4]1.O=C1BN[C:1]1=[O:2]
product: O=C1BN[C@@:1]12[O:2][C@H:3]1C=C(Cl)[C@@H:4]2N1
bonds: formed C1–C4, O2–C3
barrier: 134 ± 4 kJ/mol
reaction energy: 80 ± 4 kJ/mol

reactant: Clc1cc[nH:4][cH:5]1.O=[C:1]1[BH:2]N[C:3]1=O
product: O=[CH:3]N[BH-:2]([C:1]#[O+])[CH:5]1C(Cl)=CC=[N:4]1
bonds: broken C1–C3, N4–H6; formed B2–C5, C3–H6
barrier: 137 ± 4 kJ/mol
reaction energy: -103 ± 4 kJ/mol

reactant: Clc1c[nH:4]c[cH:3]1.O=C1NB[C:2]1=[O:1]
product: O=C1NB[C@:2]1([OH:1])[C@@H:3]1C=[N:4]C=C1Cl
bonds: broken N4–H5; formed O1–H5, C2–C3
barrier: 140 ± 4 kJ/mol
reaction energy: -8 ± 4 kJ/mol

reactant: C=[CH:1][O:2]c1occc1C(F)=[O:3]
product: C=[CH:1][O:3]/C(F)=C1/C=COC1=[O:2]
bonds: broken C1–O2; formed C1–O3
barrier: 221 ± 3 kJ/mol
reaction energy: 50 ± 3 kJ/mol

reactant: O=C(F)c1ccoc1[O:3][CH:2]=[CH2:1]
product: O=C(F)c1ccoc1[OH:3].[CH:1]#[CH:2]
bonds: broken C1–H4, C2–O3; formed O3–H4
barrier: 308 ± 3 kJ/mol
reaction energy: 94 ± 3 kJ/mol

reactant: C=COc1[o:1][cH:2]c[c:3]1C(=O)F
product: C=COC(=[O:1])[C:3]1(C(=O)F)C=[CH:2]1
bonds: broken O1–C2; formed C2–C3
barrier: 323 ± 9 kJ/mol
reaction energy: 136 ± 3 kJ/mol

reactant: C=COc1occ[c:1]1[C:2](=O)[F:3]
product: C=COc1occ[c:1]1[F:3].[O+]#[C-:2]
bonds: broken C1–C2, C2–F3; formed C1–F3
barrier: 374 ± 3 kJ/mol
reaction energy: 130 ± 3 kJ/mol

reactant: FC1=CN[CH2:1][CH:2]1[F:3]
product: Fc1c[nH][cH:1][cH:2]1.[FH:3]
bonds: broken C1–H4, C2–F3; formed F3–H4
barrier: 165 ± 2 kJ/mol
reaction energy: -50 ± 2 kJ/mol

reactant: FC1[C:1](F)=C[NH:2][CH2:3]1
product: F[C@H]1[C@@:1](F)(C=[NH:2])[CH2:3]1
bonds: broken N2–C3; formed C1–C3
barrier: 263 ± 9 kJ/mol
reaction energy: 69 ± 2 kJ/mol

reactant: FC1=CN[CH2:1][CH:2]1F
product: F/C([CH-][NH+]=[CH2:1])=[CH:2]\F
bonds: broken C1–C2
barrier: 300 ± 2 kJ/mol
reaction energy: 179 ± 2 kJ/mol

reactant: FC1=C[NH:1]C[CH:2]1F
product: FC1=[C:2](F)C[N:1]=C1.[H:3][H:4]
bonds: broken N1–H3, C2–H4; formed H3–H4
barrier: 302 ± 2 kJ/mol
reaction energy: 125 ± 2 kJ/mol

reactant: CC[C:1]1(C)N[P:2]1F
product: CC/[C:1](C)=[NH+]\[P-:2]F
bonds: broken C1–P2
barrier: 122 ± 2 kJ/mol
reaction energy: 80 ± 2 kJ/mol

reactant: CC[C:1]1([CH3:2])N[P:3]1F
product: CC[C:1](N[PH:3]F)=[CH2:2]
bonds: broken C1–P3, C2–H4; formed P3–H4
barrier: 220 ± 2 kJ/mol
reaction energy: -5 ± 2 kJ/mol

reactant: CC[C:1]1([CH3:2])P(F)[NH:3]1
product: CC[C:1](P(F)[NH2:3])=[CH2:2]
bonds: broken C1–N3, C2–H4; formed N3–H4
barrier: 227 ± 2 kJ/mol
reaction energy: -44 ± 2 kJ/mol

reactant: C[CH2:1][C:2]1(C)P(F)[NH:3]1
product: C/[CH:1]=[C:2](/C)P(F)[NH2:3]
bonds: broken C1–H4, C2–N3; formed N3–H4
barrier: 238 ± 2 kJ/mol
reaction energy: -49 ± 2 kJ/mol

reactant: CCC1(C)[NH:1][P:2]1[F:3]
product: CCC1(C)[N:1]=[P:2]1.[FH:3]
bonds: broken N1–H4, P2–F3; formed F3–H4
barrier: 266 ± 2 kJ/mol
reaction energy: 196 ± 2 kJ/mol

reactant: CC[C:1]1([CH3:2])[NH:3][P:4]1F
product: CC[C:1](=[NH:3])[P:4](F)[CH3:2]
bonds: broken C1–C2, N3–P4; formed C2–P4
barrier: 305 ± 9 kJ/mol
reaction energy: 0 ± 2 kJ/mol